Calculated reactions, lowest barriers found (gas phase, no zero-point energy; products apart; ±2 kJ/mol)

reaction, barrier, reaction energy (kJ/mol)
C=NC(N)(N=C)OC>>C#N.C/N=C(\N)OC  148  -51
C=NC(N)(N=C)OC>>C=N/C(N)=N/C.C=O  170  +11
C=NC(N)(N=C)OC>>C#N.C/N=C(/N)OC  173  -27
C=NC(N)(N=C)OC>>C=NC(=N)N=C.CO  215  +55
C=NC(N)(N=C)OC>>C=N/C(N)=N/COC  216  -49
C=NC(N)(N=C)OC>>C=N.C=NC(=N)OC  231  +39
CN(OCO)C(O)Cl>>CN(C=O)OCO.Cl  64  -7
CN(OCO)C(O)Cl>>C=O.CN(O)C(O)Cl  225  +61
CN(OCO)C(O)Cl>>C=NC(O)Cl.OCO  226  -70
CN(OCO)C(O)Cl>>CN(Cl)C(O)OCO  230  -46
CC(C)CC(=N)Cl>>CC(C)CC#N.Cl  165  +14
CC(C)CC(=N)Cl>>CC(C)C=C=N.Cl  188  +130
CC(C)CC(=N)Cl>>C=C(N)Cl.C=CC  281  +142
CC(C)CC(=N)Cl>>CC(C)CCl.[C-]#[NH+]  398  +130
CC(C)CC(=N)Cl>>CC(C)C.N#CCl  437  +100
CC(C)CC(=N)Cl>>C[C@@H]1C[C@](N)(Cl)C1  440  +43